Reactions found by calculation (electronic energies, gas phase; relative to separate molecules; products apart, ions in contact; ±3 kJ/mol)

reactant: CC1O[CH:4]=[C:5]1Cl.CS[N:1]1[S:2]2=N[C:3]12C
product: CS[N:1]1[S:2]N=[C:3](C)[C@@:5]2(Cl)[C@H](C)O[C@@H:4]12
bonds: broken N1-C3, S2-C3; formed N1-C4, C3-C5
reaction energy: -200 kJ/mol
barrier: 197 kJ/mol

reactant: C/N=C(/CO)[OH:1].O=c1[nH][c:2](F)[n:3]o1
product: C/N=C(/CO)[O:1][C:2]1(F)NC(=O)O[NH:3]1
bonds: broken O1-H4; formed O1-C2, H4-N3
reaction energy: -25 kJ/mol
barrier: 164 kJ/mol

reactant: C/N=C(\O)C[OH:1].O=c1[nH][c:2]([F:3])no1
product: C/N=C(\O)C[O:1][c:2]1noc(=O)[nH]1.[FH:3]
bonds: broken O1-H4, C2-F3; formed O1-C2, H4-F3
reaction energy: -41 kJ/mol
barrier: 198 kJ/mol

reactant: C/N=C(\O)C[OH:1].O=[c:2]1[nH]c(F)n[o:3]1
product: C/N=C(\O)C[O:1][C:2](=O)N/C(F)=N\[OH:3]
bonds: broken O1-H4, C2-O3; formed O1-C2, H4-O3
reaction energy: -3 kJ/mol
barrier: 207 kJ/mol

reactant: C/N=C(\O)C[OH:1].O=[c:2]1onc(F)[nH:3]1
product: C/N=C(\O)C[O:1][C:2](=O)O/N=C(/F)[NH2:3]
bonds: broken O1-H4, C2-N3; formed O1-C2, H4-N3
reaction energy: -26 kJ/mol
barrier: 214 kJ/mol

reactant: C=[C:1]=C[O:2][C:3](=C)[SH:4]
product: C=[C:3]=[S:4].C=[CH:1]C=[O:2]
bonds: broken O2-C3, S4-H5; formed C1-H5
reaction energy: -43 kJ/mol
barrier: 95 kJ/mol

reactant: SC([O:3][CH:2]=C=[CH2:1])=[CH2:4]
product: SC(=[O:3])[CH2:4][CH2:1]C#[CH:2]
bonds: broken C2-O3; formed C1-C4
reaction energy: -130 kJ/mol
barrier: 109 kJ/mol

reactant: C(OC(=[CH2:3])[SH:4])=[C:2]=[CH2:1]
product: C1=[C:2]([CH3:1])[CH2:3]C(=[S:4])O1
bonds: broken S4-H5; formed C1-H5, C2-C3
reaction energy: -214 kJ/mol
barrier: 187 kJ/mol

reactant: C=C=COC(=[CH2:1])[SH:2]
product: C=C=COC([CH3:1])=[S:2]
bonds: broken S2-H3; formed C1-H3
reaction energy: -69 kJ/mol
barrier: 192 kJ/mol

reactant: S[C:3](O[CH:2]=C=[CH2:1])=[CH2:4]
product: S[C@@:3]1([CH3:4])O[C@@H:2]1C#[CH:1]
bonds: broken C1-H5; formed C2-C3, C4-H5
reaction energy: -2 kJ/mol
barrier: 211 kJ/mol

reactant: C=C(OC=[C:2]=[CH2:1])[SH:3]
product: C=C1OC=[C:2]([CH3:1])[S:3]1
bonds: broken S3-H4; formed C1-H4, C2-S3
reaction energy: -176 kJ/mol
barrier: 220 kJ/mol

reactant: CC[C@H](O)[C@@:1](C)(NC)[Cl:2]
product: CCC(O)/[C:1](C)=[NH+]/C.[Cl-:2]
bonds: broken C1-Cl2
reaction energy: +25 kJ/mol
barrier: 79 kJ/mol

reactant: CC[C@H](O)[C@:1](NC)([CH3:2])[Cl:3]
product: CCC(O)[C:1](NC)=[CH2:2].[ClH:3]
bonds: broken C1-Cl3, C2-H4; formed Cl3-H4
reaction energy: +87 kJ/mol
barrier: 110 kJ/mol

reactant: CC[C@H](O)[C@:1]([CH3:2])([Cl:3])[NH:4]C
product: CCC(O)[C:1](=[CH2:2])[NH2+:4]C.[Cl-:3]
bonds: broken C1-Cl3, C2-H5; formed N4-H5
reaction energy: +56 kJ/mol
barrier: 317 kJ/mol

reactant: CN[C@@](C)(Cl)[C@H:2]([CH2:1]C)[OH:3]
product: CNC(C)(Cl)/[CH:2]=[CH:1]/C.[OH2:3]
bonds: broken C1-H4, C2-O3; formed O3-H4
reaction energy: +62 kJ/mol
barrier: 320 kJ/mol

reactant: CC[C@H:1]([OH:2])[C@:3](C)(Cl)NC
product: CC[CH:1]=[O:2].CN[CH:3](C)Cl
bonds: broken C1-C3, O2-H4; formed C3-H4
reaction energy: +67 kJ/mol
barrier: 418 kJ/mol